Calculated relative energies of isomers, kJ/mol (electronic energies, gas phase; best shapes found; ±4 kJ/mol)

isomer,energy
Fc1ccc(C/N=C/CCl)cc1,0
FC1C=CC(=C/N=C/CCl)C=C1,90
FC1=CC/C(=C/N=C/CCl)C=C1,104
FC1=CCC2(C=C1)CN2/C=C/Cl,200